Lowest calculated barriers found (gas phase, no zero-point energy; relative to separate molecules; machine-learned potential, ±0.8 kcal/mol)

reactant: C=COCCCl.O=C(O)C#CO
product: CC(OCCCl)C(=C=O)C(=O)O
barrier: 8.1 kcal/mol
reaction energy: -58.9 kcal/mol

reactant: C=COCCCl.O=C(O)C#CO
product: OC1=C=C(O)OC(OCCCl)C1
barrier: 21.8 kcal/mol
reaction energy: -11.9 kcal/mol

reactant: C=COCCCl.O=C(O)C#CO
product: C=COCC(Cl)C(O)=C=C(O)O
barrier: 56.0 kcal/mol
reaction energy: -10.0 kcal/mol